Lowest calculated barriers found (electronic energies, gas phase; products apart, ions in contact; from a machine-learned potential, ±0.02 eV)

CCCC(N)(N)O

| product | reaction energy (eV) | barrier (eV) |
|---|---|---|
| CCCC(N)=O.N | -0.23 | 1.66 |
| CCCC(=N)N.O | +0.27 | 1.90 |
| CCCC(=N)O.N | +0.26 | 2.29 |

* * *

C/[O+]=C/CCl

| product | reaction energy (eV) | barrier (eV) |
|---|---|---|
| COC[CH+]Cl | +1.42 | 1.50 |
| C[O+]1CC1Cl | +0.96 | 2.26 |
| C/[O+]=C(/C)Cl | -0.63 | 2.36 |
| C.[O+]#CCCl | +0.42 | 2.92 |

* * *

C=C(C#N)N1C(N)P1C

| product | reaction energy (eV) | barrier (eV) |
|---|---|---|
| C/C(C#N)=N\P(C)C=N | -0.51 | 1.02 |
| C=C(C#N)/N=P(/C)=C\N | +0.46 | 1.17 |
| C/C(C#N)=N/P(C)C=N | -0.57 | 1.38 |
| C=C(C#N)N(C=[NH2+])[P-]C | +0.45 | 1.47 |
| C=PC(N)NC(=C)C#N | +0.33 | 2.44 |
| C=C(C#N)NP(C)C=N | -0.34 | 2.66 |
| C=C1C(=N)NC2N1P2C | -0.27 | 2.96 |